[3,3] sigmatropic shift, calculated (electronic energies, gas phase; closed-shell steps only; from a machine-learned potential)

(barrier; kJ/mol)
C#CCOC#CCCC → C=C=CC(=C=O)CCC: 90 ± 2
C/N=C\C(=S)OC(F)=C=NN → CN(C=C=S)/C(=N/N)C(=O)F: 143 ± 3
C=NC(C)C(C)(C)C1=CCC1 → C/C=N\CC1CCC1=C(C)C: 176 ± 3
C=C=C(CCC)C(S)C=N → CCCC#CCN/C=C\S: 185 ± 3
CC(=O)CC1C=C1O → C=C(C)OC1(O)C=C1: 206 ± 1
C[C@@H]1C=N[C@]2(F)CC[C@@H]2C=N1 → C[C@@H]1[C@H]2/N=C(\F)CC/C=C\N12: 256 ± 9